Lowest calculated barriers found (gas phase, electronic energies; reactants and products apart; closed-shell steps only; from a machine-learned potential)

From CC(N)(S)Br
→ Br.CC(N)=S: reaction energy 13 ± 2 kJ/mol, activation energy 65 ± 1 kJ/mol  (loss of hydrogen bromide)
→ CC([NH3+])([S-])Br: reaction energy 90 ± 1 kJ/mol, activation energy 147 ± 1 kJ/mol  ([1,3] hydrogen shift)
→ CC(=N)Br.S: reaction energy 55 ± 1 kJ/mol, activation energy 198 ± 2 kJ/mol  (loss of hydrogen sulfide)

From CC(=O)CSN.C[C@H](O)[C@H](N)Cl
→ C[C@H](O)[C@@H](Cl)N[C@](C)(O)CSN: reaction energy -50 ± 4 kJ/mol, activation energy 151 ± 4 kJ/mol  (addition)
→ C[C@@](O)(CSN)C[C@H](O)[C@H](N)Cl: reaction energy -47 ± 4 kJ/mol, activation energy 341 ± 4 kJ/mol  (addition)

From CC1OC=CSC1=O
→ C=CC(=O)SCC=O: reaction energy 17 ± 2 kJ/mol, activation energy 231 ± 2 kJ/mol
→ C/C=C([O-])\[S+]=C/C=O: reaction energy 200 ± 9 kJ/mol, activation energy 238 ± 9 kJ/mol  (ring opening)
→ CC1=C([O-])[S+]=CCO1: reaction energy 177 ± 9 kJ/mol, activation energy 282 ± 2 kJ/mol  (hydrogen shift)
→ CC1=C(O)SC=CO1: reaction energy 75 ± 2 kJ/mol, activation energy 309 ± 2 kJ/mol  ([1,3] hydrogen shift)

From C/C(O)=C\CP.C=C1CP1C
→ CC(=O)[C@H](CP)[C@]1(C)CP1C: reaction energy -182 ± 3 kJ/mol, activation energy 91 ± 3 kJ/mol  (addition)